Calculated reaction energies (gas phase, electronic energies; relative to the pair in contact; products in contact; ±0.5 kcal/mol)

[FH:4].[O-]/C(F)=[CH:1]/[CH2:2][Cl:3]>>O=C(F)[CH2:1][CH2:2][F:4].[Cl-:3]
broken C2–Cl3, H5–F4; formed C1–H5, C2–F4
ΔE = -12.8 kcal/mol